Computed reactions, easiest found (electronic energies, gas phase; reactants and products apart; closed-shell steps only)

reactant: COC(CCCO)(NC(C)=O)OC
product: CO.CO/C(CCCO)=N/C(C)=O
barrier: 54.6 ± 0.9 kcal/mol
reaction energy: 14.0 ± 0.9 kcal/mol

reactant: COC(CCCO)(NC(C)=O)OC
product: C=C=O.COC(N)(CCCO)OC
barrier: 79.5 ± 0.9 kcal/mol
reaction energy: 41.3 ± 0.9 kcal/mol

reactant: COC(CCCO)(NC(C)=O)OC
product: C.COC(CCCO)(N=C=O)OC
barrier: 89.8 ± 0.9 kcal/mol
reaction energy: 15.2 ± 0.9 kcal/mol

reactant: CS[C@@H]1C[C@H]1S.NSC=C=S
product: C[S+]1[CH-]C(S)C/C(=C/SN)S1
barrier: 37.4 ± 0.8 kcal/mol
reaction energy: -8.3 ± 0.8 kcal/mol

reactant: CS[C@@H]1C[C@H]1S.NSC=C=S
product: CS[C@@H]1C[C@@H](S)[C@@H](SN)C1=S
barrier: 41.1 ± 0.8 kcal/mol
reaction energy: -53.1 ± 0.8 kcal/mol

reactant: CC1=C=CCOC1F
product: C=CC#CC.O=CF
barrier: 21.6 ± 0.6 kcal/mol
reaction energy: -13.5 ± 0.6 kcal/mol

reactant: CC1=C=CCOC1F
product: C#C/C(C)=C/F.C=O
barrier: 33.9 ± 0.6 kcal/mol
reaction energy: 9.0 ± 0.6 kcal/mol

reactant: S=C(Cl)OC1CN=N1
product: C=N/N=C/OC(=S)Cl
barrier: 30.8 ± 0.6 kcal/mol
reaction energy: -11.1 ± 0.6 kcal/mol

reactant: S=C(Cl)OC1CN=N1
product: C=COC(=S)Cl.N#N
barrier: 31.9 ± 2.1 kcal/mol
reaction energy: -58.0 ± 0.6 kcal/mol

reactant: S=C(Cl)OC1CN=N1
product: O=C(Cl)SN1CC=N1
barrier: 35.6 ± 0.6 kcal/mol
reaction energy: -10.0 ± 0.6 kcal/mol

reactant: S=C(Cl)OC1CN=N1
product: Cl[C@@H]1O[C@H]2C=NN2S1
barrier: 54.0 ± 0.6 kcal/mol
reaction energy: 4.8 ± 0.6 kcal/mol

reactant: S=C(Cl)OC1CN=N1
product: S[C@@]1(Cl)O[C@H]2C=NN21
barrier: 57.1 ± 0.6 kcal/mol
reaction energy: 19.3 ± 0.6 kcal/mol

reactant: S=C(Cl)OC1CN=N1
product: C1=CN=N1.O=C(S)Cl
barrier: 59.1 ± 0.6 kcal/mol
reaction energy: 43.3 ± 0.6 kcal/mol

reactant: COC(COC(F)(F)F)(OC)c1cccs1
product: CO.CO/C(=C/OC(F)(F)F)c1cccs1
barrier: 66.8 ± 1.1 kcal/mol
reaction energy: 19.6 ± 1.1 kcal/mol

reactant: COC(COC(F)(F)F)(OC)c1cccs1
product: COC(=O)COC(F)(F)F.Cc1cccs1
barrier: 81.5 ± 1.1 kcal/mol
reaction energy: -13.2 ± 1.1 kcal/mol

reactant: COC(COC(F)(F)F)(OC)c1cccs1
product: COC(=COC(F)(F)F)OC.c1ccsc1
barrier: 86.2 ± 1.1 kcal/mol
reaction energy: 27.6 ± 1.1 kcal/mol

reactant: COC(F)(CC(F)(F)F)OC
product: COC(=CC(F)(F)F)OC.F
barrier: 43.9 ± 0.8 kcal/mol
reaction energy: 23.9 ± 0.8 kcal/mol

reactant: COC(F)(CC(F)(F)F)OC
product: COC.O=C(F)CC(F)(F)F
barrier: 70.2 ± 0.8 kcal/mol
reaction energy: 7.9 ± 0.8 kcal/mol

reactant: COC(F)(CC(F)(F)F)OC
product: CF.COC(=O)CC(F)(F)F
barrier: 72.9 ± 0.8 kcal/mol
reaction energy: 0.3 ± 0.8 kcal/mol

reactant: COC(F)(CC(F)(F)F)OC
product: COC(F)(C=C(F)F)OC.F
barrier: 73.5 ± 0.8 kcal/mol
reaction energy: 32.9 ± 0.8 kcal/mol

reactant: COC(F)(CC(F)(F)F)OC
product: COC(F)(OC)C(F)(F)CF
barrier: 116.9 ± 0.8 kcal/mol
reaction energy: 17.1 ± 0.8 kcal/mol